Calculated reactions (electronic energies, gas phase; relative to separate molecules; closed-shell steps only; machine-learned potential)

Start: C=C/C(=C(\N)OC)C(C)C

| product | barrier (kJ/mol) |
|---|---|
| C/C=C(\C(=N)OC)C(C)C | 105 ± 3 |
| CO[C-]1[NH2+]CC=C1C(C)C | 223 ± 3 |
| C=CC(C)(C(N)=O)C(C)C | 262 ± 9 |

---

Start: C=C(C)C(/C=C(\C)O)OC

| product | barrier (kJ/mol) |
|---|---|
| CO[C@H]1[C@@H]2[C@@]1(C)C[C@@]2(C)O | 246 ± 2 |
| C=C(O)[C@H]1C[C@H](C)[C@H]1OC | 272 ± 9 |
| C#CC.CO/C=C\C(C)O | 334 ± 2 |

---

Start: CC/C(=C/NC)COPO

| product | barrier (kJ/mol) |
|---|---|
| C=C(/C=N/C)CC.OPO | 120 ± 3 |
| CCC1(CNC)COPO1 | 251 ± 3 |
| CCC(/C=N/C)=C\OPO.[H][H] | 271 ± 3 |

---

Start: CC/C(C)=C(\S)C=N

| product | barrier (kJ/mol) |
|---|---|
| CC/C(C)=C(\[S-])C=[NH2+] | 49 ± 2 |
| C=C(CC)/C(S)=C\N | 204 ± 2 |
| CCC(C)C(=S)C=N | 225 ± 2 |
| C.C=C(C)C(=S)C=N | 290 ± 2 |

---

Start: C=C(O)OC(N)O

| product | barrier (kJ/mol) |
|---|---|
| CC(=O)O.NC=O | 58 ± 2 |
| CC(=O)O.N=CO | 94 ± 2 |
| C=C(O)O.NC=O | 114 ± 2 |
| CC(=O)OC(N)O | 214 ± 2 |

---

Start: N=CC1(SN)C=C1

| product | barrier (kJ/mol) |
|---|---|
| C#N.NSC1=CC1 | 169 ± 2 |
| C=CC(=C=N)SN | 179 ± 9 |
| N=CC(=S)/C=C\N | 214 ± 2 |
| N=C[C@]12C[C@H]1NS2 | 238 ± 2 |

---

Start: C[BH2-][OH+]OCOc1ccccc1

| product | barrier (kJ/mol) |
|---|---|
| CBO.OCOc1ccccc1 | 90 ± 4 |

---

Start: C=N/C(=C\C)ON

| product | barrier (kJ/mol) |
|---|---|
| C=C/C(=N\C)ON | 144 ± 2 |

---

Start: C1=NC2=C1ON2

| product | barrier (kJ/mol) |
|---|---|
| N=C1N=CC1=O | 19 ± 2 |

---

Start: C1=NCNNC1.CN(C=S)CN

| product | barrier (kJ/mol) |
|---|---|
| CN(C=S)CNC1CNNCN1 | 205 ± 4 |

---

Start: CC1=NC2=[O+][BH2-]CC2NC1

| product | barrier (kJ/mol) |
|---|---|
| CC1=N[C@]23OBC[C@H]2N3C1.[H][H] | 144 ± 3 |
| CC1=N[C@H]2OBC[C@@H]2NC1 | 297 ± 3 |
| C=NC1C[BH2-][O+]=C1/N=C/C | 333 ± 3 |
| BO[C@]12N=C(C)CN1[C@@H]2C | 335 ± 3 |

---

Start: C[C@]1(Cl)C[C@@H]([SiH3])[C@H]1N

| product | barrier (kJ/mol) |
|---|---|
| CC1=C[C@@H]([SiH3])[C@H]1N.Cl | 223 ± 2 |
| C=C(C)Cl.N/C=C\[SiH3] | 259 ± 9 |
| CC(Cl)(C=N)CC[SiH3] | 367 ± 2 |